Easiest reactions found, calculated (electronic energies, gas phase; reactants and products apart; closed-shell steps only)

product, barrier, reaction energy (kcal/mol)

**O=C=C1CS1**
C=C1SC1=O	26.4 ± 2.0	-9.4 ± 0.3  ([1,3] shift of a group)

* * *

**O=NC1=NSC(O)C(=S)N1**
O=NC1=NSC(O)C(S)=N1	42.3 ± 0.7	12.6 ± 0.7  ([1,3] hydrogen shift)
O=NC1=[NH+]C([S-])=C(O)SN1	62.2 ± 2.1	22.4 ± 2.1  (hydrogen shift)

* * *

**C=C1[C@H](CC)[C@H](F)[C@]1(O)Br**
Br.C=C1C(=O)[C@@H](F)[C@H]1CC	32.7 ± 0.7	10.5 ± 0.7  (loss of hydrogen bromide)
CC[C@@H]1[C@H](F)[C@@]2(Br)O[C@@]12C	65.7 ± 0.7	12.5 ± 0.7
C=C1C(Br)=C(F)C1CC.O	82.9 ± 0.7	16.7 ± 0.7  (loss of water)
O[C@]1(Br)[C@@H](F)[C@H]2CCC[C@@H]21	106.2 ± 0.7	4.9 ± 0.7

* * *

**C/C(C=O)=C\Cl.ClC1=C(Br)OC1**
CC1=CO[C@]2(Br)OC[C@]2(Cl)[C@@H]1Cl	20.2 ± 0.8	-39.2 ± 0.8  ([4+2] cycloaddition)
CC1=CO[C@]2(Cl)CO[C@]2(Br)[C@@H]1Cl	26.7 ± 0.9	-33.9 ± 0.8  ([4+2] cycloaddition)
C/C(=C\Cl)[C@H](O)[C@]1(Br)OC=C1Cl	38.6 ± 0.8	-13.5 ± 0.8  (addition)
C[C@](C=O)(CCl)[C@]1(Br)OC=C1Cl	39.1 ± 0.8	-21.4 ± 0.8  (addition)

* * *

**CS(=O)(=O)C1CCCO1**
C=S(=O)(O)C1CCCO1	63.8 ± 0.6	47.8 ± 0.6  ([1,3] hydrogen shift)
CS(=O)(O)=C1CCCO1	68.5 ± 0.6	57.4 ± 0.6  ([1,3] hydrogen shift)
C=CCC(O)S(C)(=O)=O	81.2 ± 0.7	9.2 ± 0.6
CS1(=O)(O)C2COC1C2	86.5 ± 0.7	70.2 ± 0.7
CS(=O)(=O)/C=C\CCO	93.9 ± 0.7	13.6 ± 0.6

* * *

**CCC(=O)OC(O)OC**
CCC(=O)O.COC=O	13.6 ± 0.4	-3.0 ± 0.4
C/C=C(/O)OC(O)OC	74.8 ± 0.4	25.4 ± 0.4  ([1,3] hydrogen shift)

* * *

**C/C(=N\CN)N(C)O**
C=NC(=C)N(C)O.N	47.8 ± 0.6	26.4 ± 0.6  (loss of ammonia)
C=N/C(C)=N/CN.O	65.6 ± 0.6	-15.3 ± 0.6  (loss of water)

* * *

**C=C(S)NO.C[C@H](Cl)[C@@H]1[BH2-][NH2+]1**
C[C@@](S)(NO)[C@@](C)(Cl)[C@@H]1[BH2-][NH2+]1	69.5 ± 0.8	-16.8 ± 0.8  (addition)

* * *

**COC(C)/C(F)=N/CBr**
Br.C=N/C(F)=C(/C)OC	52.5 ± 0.6	23.6 ± 0.7  (loss of hydrogen bromide)
Br.C=N/C(F)=C(\C)OC	53.7 ± 0.6	23.1 ± 0.7  (loss of hydrogen bromide)
C/C=C(/F)NCBr.C=O	58.7 ± 0.7	17.4 ± 0.6  (loss of formaldehyde)
C/C=C(F)\N=C/Br.CO	84.2 ± 0.7	20.7 ± 0.6  (loss of methanol)
C/C=C(F)/N=C/Br.CO	85.1 ± 0.6	18.8 ± 0.6  (loss of methanol)

* * *

**C#C/C(Br)=C/C.CC(=O)N1ON=C1O**
C[C@H]1O[C@@](C)(N2ON=C2O)C=C=C1Br	38.9 ± 1.0	10.0 ± 1.0  ([4+2] cycloaddition)
C[C@H]1C(Br)=C=CO[C@@]1(C)N1ON=C1O	47.7 ± 1.0	11.4 ± 1.0  ([4+2] cycloaddition)

* * *

**C/C=C(/Br)CF.O/C=C/Br**
CC[C@](Br)(CF)[C@@H](Br)C=O	27.8 ± 0.7	-35.5 ± 0.7  (addition)

* * *

**CC(C)C1(N)CC(=S)C1=O**
CC(C)C(=[NH2+])CC([S-])=C=O	20.5 ± 0.7	10.4 ± 0.7  (ring opening)
CC(C)C(=N)CC(=S)C=O	44.3 ± 0.7	-6.8 ± 0.7